Addition: 25 computed examples (gas phase, electronic energies; relative to separate molecules; closed-shell steps only; ±0.8 kcal/mol)

(barrier, reaction energy; kcal/mol)
- CC(=O)O.COCOC(=O)OC → COCOC(O)(OC)OC(C)=O: 17, 9
- C=C(C)N1C=C1.S=C1CCP1 → CC(CSC1=PCC1)N1C=C1: 20, -28
- COC(=O)OCC(C)=O.Cl → COC(=O)OCC(C)(O)Cl: 27, -12
- COC(=O)OCC#N.Cl → COC(O)(Cl)OCC#N: 28, 11
- C=CO.COC(=O)OC → COC(O)(CC=O)OC: 29, -3
- C=CC=C=NC.NCC(F)=S → CN=C=CCCS/C(F)=C\N: 31, -14
- CC1N=N[SiH2]1.O/C=C1\CN1 → C[C@@H]1N=N[Si@H]1[C@@H](O)[C@@H]1CN1: 33, -41
- COCCOC(=O)OC.F → COCCOC(O)(F)OC: 33, 5
- CCC(F)(S)S.C[C@@H](Cl)[C@H]1C=N1 → CC[C@](F)(S)S[C@H]1N[C@H]1[C@@H](C)Cl: 35, -28
- COC(=O)OCC(=O)O.NO → COC(O)(NO)OCC(=O)O: 37, 5
- COC(=O)OCCC(=O)O.CS → COC(O)(OCCC(=O)O)SC: 40, 10
- COC(=O)OC.CS → COC(O)(OC)SC: 41, 10
- COC(=O)OCC(F)F.NN → COC(O)(NN)OCC(F)F: 42, -2
- COC(=O)OC[Si](C)(C)C.NO → COC(O)(NO)OC[Si](C)(C)C: 44, 4
- COC(=O)OCC(C)(C)C.NN → COC(O)(NN)OCC(C)(C)C: 44, 1
- CC1ON=C1Cl.CCC(C)(O)Br → CC[C@@](C)(Br)O[C@]1(Cl)NO[C@H]1C: 45, -7
- CN(S)C(=O)Br.COC1(C)NO1 → CO[C@@]1(C)ON1[C@](O)(Br)N(C)S: 46, 5
- C=P.COC(=O)OCNC(C)=O → C=POC(C)NCOC(=O)OC: 47, -12
- C#CCCOC(=O)OC.Cl → C=C(Cl)CCOC(=O)OC: 55, -31
- COC(=O)OCC1CC1.[SiH4] → COC(O)([SiH3])OCC1CC1: 69, 10
- COC(=O)OCC(=O)O.c1c[nH]cn1 → O=C(O)COC(=O)OCC1N=CCN1: 73, 5
- C=[N+](C)[O-].COC(=O)OC → COC(O)(/C=[N+](\C)[O-])OC: 74, 10
- C=P.COC(=O)OCC(F)F → COC(=O)OC(PC)C(F)F: 75, -27
- C=CO.COC(=O)OCB(O)O → COC(OCC=O)OCB(O)O: 87, 19
- C=CC=C.COC(=O)OCS(C)=O → C=CC(C)COC(=O)OCS(C)=O: 95, -23